Computed reactions, easiest found (gas phase, electronic energies; reactants and products apart; closed-shell steps only; from a machine-learned potential)

Reactions of NC1CN=N1.NCC1=C(N)C1
- NC[C@H]1C[C@]1(N)N1N=C[C@@H]1N: barrier 87 ± 3 kJ/mol, ΔE -184 ± 3 kJ/mol

Reactions of CCOC(CC)CC#CO
- CCOC(CC)CC=C=O: barrier 255 ± 2 kJ/mol, ΔE -127 ± 2 kJ/mol
- CC=O.CCCCC#CO: barrier 385 ± 9 kJ/mol, ΔE 26 ± 2 kJ/mol

Reactions of CC[C@H]1O[C@@H](O)CCN1C
- CCC(O)N(C)CCC=O: barrier 214 ± 3 kJ/mol, ΔE 44 ± 3 kJ/mol
- C/C=C\N(C)CCC(O)O: barrier 219 ± 3 kJ/mol, ΔE 65 ± 3 kJ/mol
- CCC(OC=O)N(C)CC: barrier 361 ± 3 kJ/mol, ΔE -13 ± 3 kJ/mol

Reactions of C=C1NOC(C)(C)OC1P
- CC1(C)ON[C@]2(C)P[C@@H]2O1: barrier 193 ± 3 kJ/mol, ΔE -10 ± 3 kJ/mol
- C=C(C=P)NOC(C)(C)O: barrier 204 ± 3 kJ/mol, ΔE -9 ± 3 kJ/mol
- CC1=NOC(C)(C)OC1P: barrier 218 ± 3 kJ/mol, ΔE -64 ± 3 kJ/mol
- C=C(C)OC(P)C(=C)NO: barrier 274 ± 3 kJ/mol, ΔE 62 ± 3 kJ/mol

Reactions of CN=C=C1OC(C)(C)N1C
- CN=C=C([O-])[N+](C)=C(C)C: barrier 123 ± 3 kJ/mol, ΔE 16 ± 3 kJ/mol
- CC(C)=O.CN=C=C=NC: barrier 170 ± 3 kJ/mol, ΔE 35 ± 3 kJ/mol

Reactions of COC(F)C(C)=C=O
- COC(=O)/C(C)=C/F: barrier 169 ± 2 kJ/mol, ΔE -82 ± 2 kJ/mol
- C/C(C=O)=C\F.C=O: barrier 247 ± 2 kJ/mol, ΔE 57 ± 2 kJ/mol
- C[C@H]1C(=O)CO[C@@H]1F: barrier 268 ± 2 kJ/mol, ΔE -98 ± 2 kJ/mol
- CC(C)=C=O.O=CF: barrier 316 ± 2 kJ/mol, ΔE -10 ± 2 kJ/mol
- CC(=C=O)C=O.CF: barrier 328 ± 2 kJ/mol, ΔE 25 ± 2 kJ/mol
- COC(F)C1=C(O)C1: barrier 419 ± 3 kJ/mol, ΔE 178 ± 2 kJ/mol

Reactions of NCC1OCCS1
- N/C=C\OCCS: barrier 275 ± 2 kJ/mol, ΔE 69 ± 2 kJ/mol
- N/C=C/OCCS: barrier 286 ± 2 kJ/mol, ΔE 79 ± 2 kJ/mol
- [NH3+]C[C-]1OCCS1: barrier 293 ± 2 kJ/mol, ΔE 285 ± 2 kJ/mol
- N/C=C/SCCO: barrier 307 ± 2 kJ/mol, ΔE 35 ± 2 kJ/mol
- NCCOCC=S: barrier 321 ± 9 kJ/mol, ΔE 93 ± 2 kJ/mol
- C=CSC(O)CN: barrier 332 ± 2 kJ/mol, ΔE 39 ± 2 kJ/mol
- C=COC(S)CN: barrier 333 ± 2 kJ/mol, ΔE 73 ± 2 kJ/mol
- C=COCCSN: barrier 364 ± 9 kJ/mol, ΔE 96 ± 2 kJ/mol
- C1CSCO1.C=N: barrier 445 ± 2 kJ/mol, ΔE 114 ± 2 kJ/mol

Reactions of CC/C=C(/CCC)OOC
- C=O.CCCC(=O)CCC: barrier 48 ± 2 kJ/mol, ΔE -241 ± 2 kJ/mol
- C=C.C=C(CCC)OOC: barrier 255 ± 2 kJ/mol, ΔE 107 ± 2 kJ/mol